Isomers by computed energy, kcal/mol (gas phase, no zero-point energy; best shapes found; ±0.8 kcal/mol)

| isomer | energy |
|---|---|
| COC1(O)OC(=S)C=NC1=O | 0.0 |
| COC(=O)C(=O)N(O)C=C=S | 41.7 |
| COC(=O)C(=O)[N+](=O)/C=C/[S-] | 41.9 |